Computed reactions and their energies (electronic energies, gas phase; products apart; closed-shell steps only; machine-learned potential, ±2 kJ/mol)

From CCC(Br)C(=O)F
→ Br.C/C=C/C(=O)F: ΔE 60 kJ/mol  (loss of hydrogen bromide)
→ CCC(Br)=C=O.F: ΔE 144 kJ/mol  (loss of hydrogen fluoride)
→ C=C.O/C(F)=C/Br: ΔE 221 kJ/mol  (loss of ethylene)
→ CC(Br)CC(=O)F: ΔE -18 kJ/mol
→ C=C.O/C(F)=C\Br: ΔE 208 kJ/mol  (loss of ethylene)
→ CC/C(Br)=C(\O)F: ΔE 98 kJ/mol  ([1,3] hydrogen shift)
→ F.O=C1CCC1Br: ΔE 120 kJ/mol  (loss of hydrogen fluoride)
→ C/C=C/Br.O[C]F: ΔE 304 kJ/mol